Lowest calculated barriers found (gas phase, no zero-point energy; products apart; ±2 kJ/mol)

# CC(C)=C=NC(C)O

| product | barrier (kJ/mol) | reaction energy (kJ/mol) | kind |
|---|---|---|---|
| CC(C)C#N.CC=O | 101 | -55 | loss of acetaldehyde |
| C=CO.CC(C)C#N | 154 | -16 |  |
| CC(C)=C=N.CC=O | 208 | +58 | loss of acetaldehyde |
| C=CN=C=C(C)C.O | 309 | +72 | loss of water |